Calculated reactions, lowest barriers found (gas phase, electronic energies; products apart; closed-shell steps only; from a machine-learned potential, ±0.7 kcal/mol)

CCC(=O)CC=O
→ C=COC(=O)CC: activation energy 55 kcal/mol, ΔE = -1 kcal/mol
→ C=CO.CC=C=O: activation energy 57 kcal/mol, ΔE = +36 kcal/mol
→ CC/C(O)=C/C=O: activation energy 58 kcal/mol, ΔE = -5 kcal/mol
→ CCC(=O)/C=C/O: activation energy 62 kcal/mol, ΔE = +3 kcal/mol
→ C/C=C1/CC(O)O1: activation energy 62 kcal/mol, ΔE = +21 kcal/mol
→ CCC(=O)/C=C\O: activation energy 64 kcal/mol, ΔE = -5 kcal/mol
→ C/C=C1\CC(O)O1: activation energy 64 kcal/mol, ΔE = +21 kcal/mol
→ C=C=O.CCC=O: activation energy 69 kcal/mol, ΔE = +26 kcal/mol
→ CC.O=C=CC=O: activation energy 84 kcal/mol, ΔE = +21 kcal/mol
→ CC=C=O.CC=O: activation energy 86 kcal/mol, ΔE = +27 kcal/mol
→ C=C.O=CCC=O: activation energy 87 kcal/mol, ΔE = +34 kcal/mol

O=C(CC(=O)c1ccncc1)OC(F)(F)F
→ O=C(/C=C(/O)c1ccncc1)OC(F)(F)F: activation energy 58 kcal/mol, ΔE = +7 kcal/mol

CP(C)C(=O)CC(=O)c1ccc(C#N)cc1
→ C=C(OC1C=C(C#N)C=CC1=C=O)P(C)C: activation energy 64 kcal/mol, ΔE = +55 kcal/mol

COc1ccc(C(=O)CC(=O)F)cc1
→ C=C(F)OC1C=C(OC)C=CC1=C=O: activation energy 73 kcal/mol, ΔE = +64 kcal/mol
→ COc1ccccc1.O=C=CC(=O)F: activation energy 78 kcal/mol, ΔE = +26 kcal/mol

NCC(=O)CC(=O)C(N)=O
→ NC(=O)C1(O)CC(=O)CN1: activation energy 29 kcal/mol, ΔE = -6 kcal/mol
→ NCC1=CC(=O)C(N)(O)O1: activation energy 39 kcal/mol, ΔE = +14 kcal/mol
→ N=C(O)C(=O)CC(=O)CN: activation energy 53 kcal/mol, ΔE = +15 kcal/mol
→ NC/C(O)=C/C(=O)C(N)=O: activation energy 59 kcal/mol, ΔE = -3 kcal/mol

N#CC(=O)CC(=O)C#N
→ N#CC(=O)/C=C(/O)C#N: activation energy 61 kcal/mol, ΔE = +1 kcal/mol
→ N#CC(=O)/C=C(\O)C#N: activation energy 62 kcal/mol, ΔE = -7 kcal/mol
→ C#N.N#CC(=O)C=C=O: activation energy 76 kcal/mol, ΔE = +14 kcal/mol

O=CCC(=O)B(O)O
→ C=COB(O)O.[C-]#[O+]: activation energy 18 kcal/mol, ΔE = -19 kcal/mol
→ O=C(/C=C\O)B(O)O: activation energy 60 kcal/mol, ΔE = -7 kcal/mol
→ O=C(/C=C/O)B(O)O: activation energy 60 kcal/mol, ΔE = +2 kcal/mol
→ O=C/C=C(/O)B(O)O: activation energy 60 kcal/mol, ΔE = +2 kcal/mol
→ C=C(OC=O)B(O)O: activation energy 61 kcal/mol, ΔE = +1 kcal/mol
→ O=C/C=C(\O)B(O)O: activation energy 63 kcal/mol, ΔE = +3 kcal/mol

C#CC(=O)CC(=O)C(F)F
→ C=C(OC=C=C=O)C(F)F: activation energy 42 kcal/mol, ΔE = +12 kcal/mol
→ C#CC(=O)/C=C(/O)C(F)F: activation energy 63 kcal/mol, ΔE = +3 kcal/mol
→ C#CC1(O)CC(=C(F)F)O1: activation energy 69 kcal/mol, ΔE = +32 kcal/mol
→ O=c1ccoc(C(F)F)c1: activation energy 78 kcal/mol, ΔE = -37 kcal/mol
→ C#CC(=O)CC(O)=C(F)F: activation energy 81 kcal/mol, ΔE = +13 kcal/mol

COCC(=O)CC(=O)CO
→ COCC1(O)CC(=O)CO1: activation energy 40 kcal/mol, ΔE = -6 kcal/mol
→ COCC1(O)C/C(=C/O)O1: activation energy 60 kcal/mol, ΔE = +22 kcal/mol
→ C=C(O)CC(=O)CO.C=O: activation energy 62 kcal/mol, ΔE = +16 kcal/mol
→ C=C(O)CO.COC=C=O: activation energy 62 kcal/mol, ΔE = +49 kcal/mol
→ COCC(=O)/C=C(\O)CO: activation energy 63 kcal/mol, ΔE = -2 kcal/mol
→ CO/C=C1/CC(O)(CO)O1: activation energy 66 kcal/mol, ΔE = +23 kcal/mol
→ CO/C=C(/O)CC(=O)CO: activation energy 69 kcal/mol, ΔE = +8 kcal/mol
→ C=O.COCC(=O)CC=O: activation energy 109 kcal/mol, ΔE = +27 kcal/mol

O=C(CCO)CC(=O)B(O)O
→ O=CCC(=O)CCOB(O)O: activation energy 47 kcal/mol, ΔE = -29 kcal/mol
→ O=C1CC(O)(CCO)OB1O: activation energy 49 kcal/mol, ΔE = +1 kcal/mol
→ O=C(/C=C(\O)CCO)B(O)O: activation energy 61 kcal/mol, ΔE = -1 kcal/mol
→ O=C(/C=C(\O)B(O)O)CCO: activation energy 63 kcal/mol, ΔE = -6 kcal/mol
→ O=C(C/C(O)=C\CO)B(O)O: activation energy 69 kcal/mol, ΔE = +10 kcal/mol
→ CCO.O=C1CC(=O)B(O)O1: activation energy 81 kcal/mol, ΔE = +11 kcal/mol
→ CCO.O=C=CC(=O)B(O)O: activation energy 89 kcal/mol, ΔE = +20 kcal/mol
→ C=O.CC(=O)CC(=O)B(O)O: activation energy 93 kcal/mol, ΔE = +19 kcal/mol

NCC(=O)CC(=O)Cc1ccccc1
→ NC[C@]1(O)CC(=O)C=C2C=CC=C[C@H]21: activation energy 54 kcal/mol, ΔE = +17 kcal/mol
→ NCC1=CC(=O)C[C@H]2C=CC=C[C@@H]2O1: activation energy 71 kcal/mol, ΔE = +35 kcal/mol
→ Cc1ccccc1.O=C1CNC(=O)C1: activation energy 94 kcal/mol, ΔE = -5 kcal/mol

C=CCC(=O)CC(=O)[N+](=O)[O-]
→ C=CCC(=O)CC(=O)ON=O: activation energy 30 kcal/mol, ΔE = -12 kcal/mol
→ O=C1CC(=O)N2OCC(C1)O2: activation energy 35 kcal/mol, ΔE = -6 kcal/mol
→ C=CCC1(ON=O)CC(=O)O1: activation energy 36 kcal/mol, ΔE = -7 kcal/mol
→ C=CCC(=O)C=C=O.O=NO: activation energy 37 kcal/mol, ΔE = +12 kcal/mol
→ C=C/C=C1/CC(=O)O1.O=NO: activation energy 51 kcal/mol, ΔE = +12 kcal/mol
→ C=C/C=C1\CC(=O)[N+]([O-])(O)O1: activation energy 51 kcal/mol, ΔE = +45 kcal/mol